Isomers by computed energy, kcal/mol (gas phase, no zero-point energy; best shapes found; machine-learned potential, ±0.5 kcal/mol)

FC(F)C1=CC(CC(F)(F)F)OC1 < C=C(CC(C=O)C(F)(F)F)C(F)F < C=C(CO/C=C/C(F)(F)F)C(F)F
0, 3, 18

CC1=C(Cl)CSCO1 < C/C(Cl)=C1/CSCO1 ≈ C=C1OCSC1(C)Cl < C=C(OC=S)C(C)Cl < C=C(Cl)C(=C)OCS
0, 3, 3, 11, 20

OCC1=COCCC1 < CC1C/C(=C\O)CO1 < C=C1CO[C@@H](C)[C@H]1O ≈ CC1C=C(CO)CO1 < C=C(CO)CCC=O < C=C1COCCOC1 < C=COCC(=C)CO < C=COCC1(C)CO1
0, 2, 5, 5, 6, 18, 24, 30

COc1ccc(/C(C)=C/C=O)cc1 < COc1ccc(C2C=COC2)cc1 < COc1ccc([C@@H]2[C@@H]3CO[C@@H]32)cc1 < COC1=C[C@@H]2C3=C[C@H]1[C@H]1OC[C@@H]3[C@H]12
0, 6, 40, 76

CC(=O)P(C)C(N)N(C)S < CC(=O)CPC(N)N(C)S < CN(S)/C(N)=P/C(C)(C)O < CN(S)[C@@H](N)P1C[C@]1(C)O
0, 1, 3, 17

CC(O)NOC=O ≈ CC(NO)OC=O < C[C@@H]1NO[C@@H](O)O1
0, 0, 4